Lowest calculated barriers found (electronic energies, gas phase; reactants and products apart; closed-shell steps only; machine-learned potential)

Start: O=NC1CN=CN(O)C1

| product | barrier (kcal/mol) | reaction energy (kcal/mol) | kind |
|---|---|---|---|
| C=NC1ON=CCN1O | 37.0 ± 0.7 | -0.1 ± 0.6 | [3,3] sigmatropic shift |
| ON1C[C@@H]2C=N[C@H]1ON2 | 39.7 ± 0.7 | -4.4 ± 0.7 |  |
| C=CN=O.C=N/C=N/O | 49.6 ± 0.7 | 32.8 ± 0.6 | retro-[4+2] cycloaddition |
| O=NC1CN=C[NH+]([O-])C1 | 53.9 ± 0.6 | 26.4 ± 0.6 | [1,2] hydrogen shift |
| O/N=C1\CN=CN(O)C1 | 61.0 ± 0.6 | -17.8 ± 0.6 | [1,3] hydrogen shift |
| O.O=NC1C=NC=NC1 | 63.1 ± 0.7 | -19.8 ± 0.7 | loss of water |

Start: CC1OCCOCS1

| product | barrier (kcal/mol) | reaction energy (kcal/mol) | kind |
|---|---|---|---|
| C=COCCOCS | 62.5 ± 0.6 | 17.6 ± 0.6 |  |
| C=CSCOCCO | 66.0 ± 0.6 | 12.9 ± 0.6 |  |
| C=[O+]CCOC(C)[S-] | 71.9 ± 2.1 | 64.7 ± 2.1 | ring opening |
| COCCOC(C)=S | 72.0 ± 2.1 | 0.6 ± 0.6 |  |
| C=COCSC(C)O | 72.6 ± 0.6 | 7.5 ± 0.6 |  |
| C=COC(C)SCO | 79.9 ± 0.6 | 6.1 ± 0.6 |  |

Start: N#CC1=C(Br)CO1

| product | barrier (kcal/mol) | reaction energy (kcal/mol) | kind |
|---|---|---|---|
| C=C(Br)C(=O)C#N | 28.4 ± 0.5 | -25.3 ± 0.5 | ring opening |
| N#C[C-]1[O+]=CC1Br | 61.9 ± 0.5 | 42.6 ± 2.1 | [1,2] hydrogen shift |
| N=C=C1OC=C1Br | 101.1 ± 0.8 | 32.1 ± 0.5 | [1,5] hydrogen shift |

Start: C#COC1(C=C)C=C1

| product | barrier (kcal/mol) | reaction energy (kcal/mol) | kind |
|---|---|---|---|
| C=CC1=CC1C=C=O | 16.7 ± 0.4 | -41.0 ± 0.3 | [3,3] sigmatropic shift |
| O=C=CCC=C1C=C1 | 18.6 ± 0.3 | -31.0 ± 0.3 | [3,3] sigmatropic shift |
| C=C=C1C=C1.C=C=O | 39.1 ± 0.3 | 5.1 ± 0.4 | loss of ketene |

Start: C=CC(=C)/C(N)=N/C

| product | barrier (kcal/mol) | reaction energy (kcal/mol) | kind |
|---|---|---|---|
| C/N=C(\N)C1=CCC1 | 42.5 ± 0.6 | 6.3 ± 0.6 | ring closure (ring of 4) |
| C=C1CCN/C1=N\C | 77.9 ± 2.1 | -11.7 ± 0.6 |  |
| C=CC1CN(C)C1=N | 88.5 ± 2.1 | 6.8 ± 0.6 |  |

Start: FC1(F)CCC=C(P)O1

| product | barrier (kcal/mol) | reaction energy (kcal/mol) | kind |
|---|---|---|---|
| FC1(F)CC[C@@H]2P[C@@H]2O1 | 57.0 ± 2.1 | 4.9 ± 0.6 |  |
| F.FC1=CCC=C(P)O1 | 64.6 ± 0.6 | 26.8 ± 0.6 | loss of hydrogen fluoride |
| FC1(F)CCCC(=P)O1 | 65.4 ± 0.7 | 1.9 ± 0.6 |  |
| OC(F)(F)CCC=C=P | 66.2 ± 0.7 | 17.9 ± 0.6 |  |
| O/C(P)=C\CC=C(F)F | 90.5 ± 0.7 | 32.3 ± 0.6 |  |
| O=C(P)CCC=C(F)F | 91.4 ± 0.7 | 20.4 ± 0.6 |  |

Start: C/C=C(/C(C)N)P(C)NC

| product | barrier (kcal/mol) | reaction energy (kcal/mol) | kind |
|---|---|---|---|
| C/C=C/C(C)N.C/N=P\C | 84.0 ± 0.7 | 29.2 ± 0.7 |  |
| C/C=C/C(C)N.C/N=P/C | 85.9 ± 0.7 | 29.2 ± 0.7 |  |

Start: C/C=C/C1(O)CC(C=O)=N1

| product | barrier (kcal/mol) | reaction energy (kcal/mol) | kind |
|---|---|---|---|
| C=C(C=O)/N=C(O)\C=C\C | 25.4 ± 0.7 | -19.1 ± 0.7 | ring opening |
| C=C(C=O)/N=C(O)/C=C/C | 34.3 ± 0.7 | -20.8 ± 0.7 | ring opening |
| C=C(O)/C=C/C.N#CC=O | 55.0 ± 2.1 | 5.6 ± 0.7 | retro-[2+2] cycloaddition |
| CC[C@@H]1N2C(C=O)=C[C@]12O | 68.7 ± 0.7 | 30.2 ± 0.7 |  |
| CC[C@@H]1O[C@@]12CC(C=O)=N2 | 71.4 ± 0.7 | 13.6 ± 0.7 |  |

Start: BC(C)O.C#CN=C

| product | barrier (kcal/mol) | reaction energy (kcal/mol) | kind |
|---|---|---|---|
| BC(C)OC=C=NC | 49.3 ± 0.6 | -21.7 ± 0.6 | addition |

Start: CC1(C=S)CN=N1

| product | barrier (kcal/mol) | reaction energy (kcal/mol) | kind |
|---|---|---|---|
| C=C(C)C=S.N#N | 16.5 ± 2.1 | -62.3 ± 0.5 | retro-[2+2] cycloaddition |
| C=N/N=C(/C)C=S | 27.7 ± 0.5 | -12.2 ± 0.5 | ring opening |
| C[C@@]12C=NN1[C@@H]2S | 49.7 ± 0.5 | 19.2 ± 0.5 |  |

Start: CC1=C[C@@]1(O)[C@@](C)(F)Br

| product | barrier (kcal/mol) | reaction energy (kcal/mol) | kind |
|---|---|---|---|
| C/C=C/C(=O)C(C)(F)Br | 45.5 ± 0.6 | -35.9 ± 0.6 |  |
| C=C(C)C(=O)C(C)(F)Br | 46.5 ± 0.7 | -32.4 ± 0.6 |  |
| CC1=C[C@]1(Br)[C@@](C)(O)F | 52.9 ± 0.7 | -8.8 ± 0.6 |  |
| C=C1C=C1C(C)(F)Br.O | 68.6 ± 0.6 | 28.8 ± 0.6 | loss of water |
| C=C(F)Br.CC1=C(O)C1 | 71.2 ± 0.7 | 40.3 ± 0.6 |  |

Start: C=CCC(O)CCC

| product | barrier (kcal/mol) | reaction energy (kcal/mol) | kind |
|---|---|---|---|
| C=CC.CCCC=O | 46.0 ± 0.3 | 14.5 ± 0.3 | loss of propene |
| C=C/C=C\CCC.O | 68.3 ± 0.3 | 11.4 ± 0.3 | loss of water |
| CCC[C@@H]1C[C@H](C)O1 | 69.4 ± 0.3 | 5.8 ± 0.3 |  |
| C=C/C=C/CCC.O | 71.9 ± 0.3 | 10.4 ± 0.3 | loss of water |
| C=CC/C=C/CC.O | 74.2 ± 0.3 | 14.7 ± 0.3 | loss of water |
| CCCC1CCCO1 | 77.0 ± 0.3 | -7.9 ± 0.3 |  |
| C=CCC=O.CCC | 91.2 ± 0.3 | 15.9 ± 0.3 |  |